Isomers, calculated energies in kcal/mol (gas phase, no zero-point energy; best shapes found; from a machine-learned potential, ±0.6 kcal/mol)

isomer,energy
COC[N+]#CCC(C)=O,0.0
C/[O+]=C\N=C\CC1CO1,19.9
COC[N+]#CCC1CO1,27.0